Isomers, calculated energies in kJ/mol (electronic energies, gas phase; best shapes found; ±3 kJ/mol)

FC=C=C1CC=C1F  0
FC=C=C1C=CC1F  5
C=C(C#CF)/C=C/F  17
C=C/C(C#CF)=C/F  19
FC#C[C@H]1C=C[C@@H]1F  64
FC#C[C@]12C[C@H]1[C@@H]2F  118

CC1(C)C2CC3=CCN=C3N21  0
C=C[C@]12C[C@@H]3N(C1=N)[C@]3(C)C2  1
C=C=C1CC(C(=C)C)N=C1N  19
C=C=C1CC(C(=C)C)NC1=N  29
C#CC1=C(N)N2C(C1)C2(C)C  91
C=C=C1CC2N(C1=N)C2(C)C  93
C=C=CCC1N(C#N)C1(C)C  126